Easiest reactions found, calculated (gas phase, electronic energies; relative to separate molecules; products apart, ions in contact; closed-shell steps only)

reaction, barrier, reaction energy (kcal/mol)
C=C(NS)OC.CC(=S)C(=O)S -> CC(=S)C(=O)[S-].CO/C(C)=[NH+]\S | 8.8 ± 0.8 | -8.4 ± 0.8
CC(=O)C=C=O.OC1CS[SiH2]1 -> C/C1=C/C(=O)SCC(O)[SiH2]O1 | -0.3 ± 0.8 | -33.6 ± 0.8
CC(=O)C=C=O.OC1CS[SiH2]1 -> CC(=O)/C=C/O[Si@@H]1SC[C@@H]1O | 19.3 ± 0.8 | -45.2 ± 0.8
CC(=O)C=C=O.OC1CS[SiH2]1 -> CC(=O)/C=C(/O)OC1CS[SiH2]1 | 33.3 ± 0.8 | -12.4 ± 0.8
CC(=O)C=C=O.OC1CS[SiH2]1 -> CC(=O)CC(=O)OC1CS[SiH2]1 | 42.2 ± 0.8 | -37.0 ± 0.8
CC(=O)C=C=O.OC1CS[SiH2]1 -> C/C(O)=C\C(=O)OC1CS[SiH2]1 | 44.2 ± 0.8 | -32.9 ± 0.8
CC(=O)C=C=O.OC1CS[SiH2]1 -> C/C(=C\C=O)O[Si@@H]1SC[C@H]1O | 45.7 ± 0.8 | -41.9 ± 0.8
O=NC(F)(Cl)CO -> C=O.O/N=C(\F)Cl | 39.1 ± 0.5 | 8.7 ± 0.5
O=NC(F)(Cl)CO -> O=CC(F)(Cl)NO | 44.7 ± 0.5 | -10.8 ± 0.5
O=NC(F)(Cl)CO -> [O-]/[N+](CO)=C(\F)Cl | 55.7 ± 0.5 | 5.0 ± 0.5
O=NC(F)(Cl)CO -> OC/C(F)=N\OCl | 60.4 ± 2.1 | 29.9 ± 0.5
O=NC(F)(Cl)CO -> ClC1=NOOC1.F | 63.9 ± 0.5 | 39.9 ± 0.5
O=NC(F)(Cl)CO -> C=O.F.[O-][N+]#CCl | 66.0 ± 0.5 | 38.8 ± 0.5
O=NC(F)(Cl)CO -> ON1OCC1(F)Cl | 66.7 ± 0.5 | 28.0 ± 0.5
O=NC(F)(Cl)CO -> C=C(F)Cl.O=NO | 67.2 ± 0.6 | 21.3 ± 0.5
O=NC(F)(Cl)CO -> O=NC(O)(F)CCl | 69.7 ± 0.6 | -9.3 ± 0.5
CCC12CN1O2 -> C=NC(=O)CC | 12.3 ± 0.4 | -72.4 ± 0.4
CCC12CN1O2 -> C=C(CC)N=O | 29.3 ± 2.1 | -22.9 ± 0.4
CC(=O)/C=C(/[O-])CC(F)(F)F -> CC1=CC([O-])=CC(F)(F)O1.F | 46.9 ± 0.8 | 6.2 ± 0.8
CC(=O)/C=C(/[O-])CC(F)(F)F -> C/C([O-])=C/C(O)=C/C(F)(F)F | 51.3 ± 0.8 | 6.0 ± 0.8
FC1CN=C/C(=N\S)S1 -> FC1CNC=C(N=S)S1 | 57.0 ± 0.6 | 2.7 ± 2.1
FC1CN=C/C(=N\S)S1 -> C=NC=C=NS.FC=S | 65.2 ± 0.6 | 52.7 ± 0.6
FC1CN=C/C(=N\S)S1 -> F/C=C/N=C\C(=S)NS | 68.8 ± 0.7 | 13.7 ± 0.6
FC1CN=C/C(=N\S)S1 -> F/C=C/N=C\C(S)=N/S | 72.8 ± 0.7 | 19.9 ± 0.6
FC1CN=C/C(=N\S)S1 -> FC1C=NC=C(NS)S1 | 73.3 ± 0.7 | 2.7 ± 0.6